Calculated reactions (gas phase, no zero-point energy; relative to separate molecules; closed-shell steps only)

C/C(O)=N\C=O.C=C(C=S)SC

| product | barrier (kcal/mol) |
|---|---|
| CSC1=CSOC(/N=C(\C)O)C1 | 26.3 ± 0.8 |
| CS[C@@H](C=S)C[C@@](C)(O)N=C=O | 42.8 ± 0.8 |

ClC1=CC(Cl)NO1

| product | barrier (kcal/mol) |
|---|---|
| Cl.Clc1ccno1 | 13.6 ± 0.5 |
| O=C(Cl)[C@@H]1N[C@@H]1Cl | 31.8 ± 2.1 |

C/C=C1\CC=C(N)C1

| product | barrier (kcal/mol) |
|---|---|
| C=C[C@@]12CC[C@]1(N)C2 | 69.7 ± 0.6 |
| C[C@@H]1[C@H]2CC=C(N)[C@@H]12 | 72.0 ± 2.1 |
| CC[C@@]12CC(=N)[C@@H]1C2 | 79.8 ± 0.6 |

C/C(C#CN=O)=C\Cl

| product | barrier (kcal/mol) |
|---|---|
| CC1=C(C#[N+][O-])C1Cl | 26.0 ± 0.6 |
| C/C(=C\Cl)C(=O)C#N | 64.9 ± 0.6 |
| ON=C=C1C/C1=C\Cl | 67.5 ± 2.1 |

C[C@@]1(F)OCO[C@@H]1N

| product | barrier (kcal/mol) |
|---|---|
| CC(F)(C=N)OCO | 62.7 ± 0.6 |

O=C(CO)C1=CCN1CF

| product | barrier (kcal/mol) |
|---|---|
| C=C/C(=N/CF)C(=O)CO | 34.0 ± 0.7 |
| C=C/C(=N\CF)C(=O)CO | 44.3 ± 0.8 |
| C=O.O=C=C1CCN1CF | 53.8 ± 0.7 |